Loss of chloromethane: 6 computed examples (electronic energies, gas phase; products apart; closed-shell steps only; ±3 kJ/mol)

(barrier, reaction energy; kJ/mol)
CCOC(Cl)OC>>CCOC=O.CCl  263  -32
O=C(CF)CC(=O)CCl>>CCl.O=C=CC(=O)CF  369  78
O=C(CCl)CC(=O)C(F)(F)F>>CCl.O=C=CC(=O)C(F)(F)F  373  80
O=CCC(=O)CCl>>CCl.O=C=CC=O  373  81
O=C(CCl)CC(=O)c1ccco1>>CCl.O=C=CC(=O)c1ccco1  376  85
C=CC(=O)CC(=O)CCl>>C=CC(=O)C=C=O.CCl  377  86